Calculated reactions, lowest barriers found (gas phase, no zero-point energy; reactants and products apart; closed-shell steps only)

reactant: C=C=C(N)OC1[BH2-][NH2+]1
product: C=CC(=[NH2+])OC1[BH2-]N1
barrier: 148 ± 2 kJ/mol
reaction energy: 20 ± 2 kJ/mol

reactant: C=C=C(N)OC1[BH2-][NH2+]1
product: [BH3-]/[NH+]=C/OC(N)=C=C
barrier: 212 ± 2 kJ/mol
reaction energy: 6 ± 2 kJ/mol

reactant: C=C=C(N)OC1[BH2-][NH2+]1
product: C=C1N[C@@H]1O[C@@H]1[BH2-][NH2+]1
barrier: 334 ± 2 kJ/mol
reaction energy: 51 ± 2 kJ/mol

reactant: C=C=C(N)OC1[BH2-][NH2+]1
product: NC1=CCC2([BH2-][NH2+]2)O1
barrier: 411 ± 3 kJ/mol
reaction energy: -159 ± 2 kJ/mol

---

reactant: CC(C)=C=NN.S=CCC1=CC1
product: CC(C)=C(N=[NH2+])C([S-])CC1=CC1
barrier: 57 ± 4 kJ/mol
reaction energy: 8 ± 9 kJ/mol

---

reactant: FC1(Br)OCOCO1
product: C=O.C=O.O=C(F)Br
barrier: 167 ± 2 kJ/mol
reaction energy: 116 ± 2 kJ/mol

reactant: FC1(Br)OCOCO1
product: O=C(F)OCOCBr
barrier: 200 ± 3 kJ/mol
reaction energy: -67 ± 2 kJ/mol

---

reactant: CC1=NCC(N)(CN)C1
product: C[C@]12C[C@](N)(CN1)CN2
barrier: 238 ± 3 kJ/mol
reaction energy: 9 ± 3 kJ/mol

reactant: CC1=NCC(N)(CN)C1
product: CC1=NCC(CN)=C1.N
barrier: 257 ± 3 kJ/mol
reaction energy: 54 ± 3 kJ/mol

reactant: CC1=NCC(N)(CN)C1
product: C=NC(C)CC(=N)CN
barrier: 325 ± 3 kJ/mol
reaction energy: 75 ± 3 kJ/mol

reactant: CC1=NCC(N)(CN)C1
product: C[C@@]12C[C@@](CN)(CN1)N2
barrier: 357 ± 3 kJ/mol
reaction energy: 104 ± 3 kJ/mol

reactant: CC1=NCC(N)(CN)C1
product: CC(C)=NCC(=N)CN
barrier: 406 ± 3 kJ/mol
reaction energy: 58 ± 3 kJ/mol

reactant: CC1=NCC(N)(CN)C1
product: C/N=C(/C)CC(=N)CN
barrier: 408 ± 3 kJ/mol
reaction energy: 69 ± 3 kJ/mol

reactant: CC1=NCC(N)(CN)C1
product: C=N.CC1=NCC(N)C1
barrier: 447 ± 3 kJ/mol
reaction energy: 105 ± 3 kJ/mol

---

reactant: C/C(=C\NO)COCC(C)O
product: C[C@@H](O)COC[C@](C)(O)C=N
barrier: 206 ± 9 kJ/mol
reaction energy: -162 ± 3 kJ/mol

reactant: C/C(=C\NO)COCC(C)O
product: C=C(C=N)COCC(C)O.O
barrier: 206 ± 9 kJ/mol
reaction energy: -103 ± 3 kJ/mol

reactant: C/C(=C\NO)COCC(C)O
product: C=C(C)CNO.CC(O)C=O
barrier: 209 ± 3 kJ/mol
reaction energy: 29 ± 3 kJ/mol

reactant: C/C(=C\NO)COCC(C)O
product: C[C@@H](O)COC[C@@H](C)/C=N/O
barrier: 268 ± 3 kJ/mol
reaction energy: -49 ± 3 kJ/mol

---

reactant: C#CP/C=C/F
product: C#CP1CC1F
barrier: 204 ± 9 kJ/mol
reaction energy: 0 ± 2 kJ/mol

reactant: C#CP/C=C/F
product: F/C=C/P1C=C1
barrier: 216 ± 2 kJ/mol
reaction energy: 6 ± 2 kJ/mol

reactant: C#CP/C=C/F
product: C#C/P=C/CF
barrier: 225 ± 2 kJ/mol
reaction energy: 0 ± 2 kJ/mol

reactant: C#CP/C=C/F
product: FC1C=C=[PH]=C1
barrier: 243 ± 9 kJ/mol
reaction energy: 176 ± 2 kJ/mol

reactant: C#CP/C=C/F
product: C#CF.C=C=P
barrier: 338 ± 2 kJ/mol
reaction energy: 226 ± 2 kJ/mol